[4+2] cycloaddition: 12 computed examples (gas phase, no zero-point energy; relative to separate molecules; from a machine-learned potential)

reaction energy, barrier in eV
C=CC=C=CC.N=NC(N)N>>C/C=C1\C=CCNN1C(N)N  -1.97 ± 0.03  0.81 ± 0.04
C/C=C(/C)BS.C=CC(=S)C=C>>C=CC1=CC[C@@](C)(BS)[C@@H](C)S1  -1.82 ± 0.04  0.06 ± 0.04
C1=C2CN=C2C1.OC=C=C=CF>>O/C=C1\C(=C/F)N2CC3=C2CC31  -1.86 ± 0.04  0.61 ± 0.04
C#CC(=C)Cl.O=C(Cl)C1NN1>>ClC1=C=COC(Cl)(C2NN2)C1  0.10 ± 0.03  1.55 ± 0.03
C1=C2CN=C2C1.OC=C=C=CF>>O[C@@H]1C#C[C@@H](F)[C@@]23CN=C2C[C@@H]13  -1.99 ± 0.04  0.66 ± 0.04
C=NC(=C)CN.CC(=O)C(=O)Cl>>CC(=O)C1(Cl)CN=C(CN)CO1  -1.21 ± 0.04  1.29 ± 0.04
C=C(Cl)C=N.C=C1OC1(C)Cl>>C[C@@]1(Cl)O[C@@]12CCC(Cl)=CN2  -2.29 ± 0.03  1.11 ± 0.04
C=N/C=C1/CO1.CC1OC(=O)P1>>C[C@@H]1O[C@@]2(CN=C[C@@]3(CO3)O2)P1  -1.03 ± 0.04  1.56 ± 0.04
CC(C)=NC=O.O=C1CSC1=S>>CC1(C)N=COSC12SCC2=O  -0.35 ± 0.04  1.27 ± 0.04
C=N/C=C1/CO1.CC1OC(=O)P1>>C[C@@H]1O[C@]2(CN=C[C@]3(CO3)O2)P1  -0.96 ± 0.04  1.53 ± 0.04
O=C1CC=C1Cl.OC(=S)/C=C/S>>OC(=S)[C@H]1[C@@H]2CC(=C2Cl)O[C@@H]1S  1.67 ± 0.04  2.15 ± 0.04
CC1=C(N=S)N1.S=C1NOCO1>>C[C@@]12NC1=NSS[C@@]21NOCO1  -2.67 ± 0.10  0.07 ± 0.09